Ring closure (ring of 4), calculated reaction energy (gas phase, no zero-point energy; closed-shell steps only; machine-learned potential)

(reaction energy; kJ/mol)
C=CC(=S)C(=C)C(C)(C)Br → C=CC1=C(C(C)(C)Br)CS1: -23 ± 3
CC(=C=S)/C(C)=C(/C)Br → CC1=C(C)C(C)(Br)C1=S: -50 ± 3
CC#CC1(C)NNCO1 → CC1=[C-]C2(C)OCN[NH+]12: +227 ± 3
C#CCC(=C)[O-] → [CH-]=C1CC(=O)C1: +110 ± 1
C=C1C2=CN[C@@H](CO2)[C@@H]1Br → Br[C@@H]1C2=C3OC[C@@H]1N[C@H]3C2: +24 ± 3
C=C([O-])Cc1ccccc1 → O=C1CC2(C=C[CH-]C=C2)C1: +165 ± 2